Calculated relative energies of isomers, kJ/mol (gas phase, no zero-point energy; best shapes found; ±1.7 kJ/mol)

| isomer | energy |
|---|---|
| CC1C=C=CC(=O)OC1=O | 0 |
| C#CCC(=O)OC(=O)C=C | 12 |
| C=CC1OC=C=CC(=O)O1 | 124 |